Calculated reactions (electronic energies, gas phase; products apart; closed-shell steps only; machine-learned potential, ±0.6 kcal/mol)

reactant: CCOC[CH:1](C)[CH2:2][F:3]
product: CCOC[C:1](C)=[CH2:2].[FH:3]
bonds: broken C1-H4, C2-F3; formed F3-H4
barrier: 64.8 kcal/mol
reaction energy: 12.1 kcal/mol

reactant: C[CH2:1][O:2][CH2:3][CH:4](C)[CH2:5]F
product: C/[CH:4]=[CH:5]/F.C[CH3:1].[O:2]=[CH2:3]
bonds: broken C1-O2, C3-C4, C5-H6; formed C1-H6
barrier: 100.8 kcal/mol
reaction energy: 35.8 kcal/mol